Easiest reactions found, calculated (gas phase, electronic energies; products apart; closed-shell steps only; machine-learned potential, ±0.02 eV)

reaction, reaction energy, barrier (eV)
C/C(Cl)=C(\N)C(C)C>>CC(C)C(=N)C(C)Cl,-0.16,2.68
C/C(Cl)=C(\N)C(C)C>>C=C=C(N)C(C)C.Cl,1.40,3.10
C/C(Cl)=C(\N)C(C)C>>CC(C)[C@@H]1N[C@]1(C)Cl,0.50,3.37
C/C(Cl)=C(\N)C(C)C>>C/C(Cl)=C(\[NH3+])[C-](C)C,2.94,3.43
C/N=C(/C)C1=CC1C>>C=N/C(C)=C1\CC1C,-0.50,1.47
C/N=C(/C)C1=CC1C>>C=CC=C=C(C)NC,-0.64,1.87
C/N=C(/C)C1=CC1C>>C=N/C(C)=C/C=C/C,-1.38,2.15